Ring closure (ring of 4): 6 computed examples (gas phase, electronic energies; closed-shell steps only; from a machine-learned potential, ±0.6 kcal/mol)

(reaction energy, barrier; kcal/mol)
C/C=N/C(F)=S>>CC1N=C(F)S1  3  21
COC(/C=C/N)=C(/F)Cl>>COC1=C[C@@H](N)[C@]1(F)Cl  1  32
C=N/C(=C/N)CO>>NC1CN=C1CO  5  34
C=CC(C)=C=NC(=C=O)CC>>CCC(=C=O)/N=C1/CC=C1C  -3  35
C/C=C(O)/C(C)=C\N>>CC1=C(O)[C@@H](C)[C@H]1N  11  48
C=NC1=C(N)C(C)C1>>C[C@@H]1CC2=NC[C@@]21N  33  61